Computed reactant, transition state and product (gas phase, no zero-point energy; ±0.4 kcal/mol)

COC(F)[SiH2]C → COC[SiH](C)F

Start (Å)
C 0.61 -0.45 -2.63
O 0.91 -0.45 -1.24
C -0.11 0.03 -0.46
F -1.19 -0.88 -0.48
Si 0.48 0.18 1.34
C -0.95 0.71 2.41
H -0.19 -1.15 -2.85
H 1.52 -0.76 -3.14
H 0.33 0.55 -2.96
H -0.53 0.95 -0.88
H 1.56 1.19 1.37
H 1.01 -1.13 1.74
H -1.78 0.02 2.30
H -1.29 1.71 2.13
H -0.66 0.74 3.46

Saddle point (Å), 30.1 kcal/mol above the start
C 0.78 -0.16 -2.83
O 0.95 -0.40 -1.41
C 0.18 0.18 -0.58
F -1.15 -1.18 0.52
Si 0.12 -0.24 1.30
C -1.08 0.65 2.43
H 0.17 -0.96 -3.22
H 1.78 -0.18 -3.26
H 0.31 0.81 -2.98
H -0.52 0.90 -1.03
H 1.29 0.74 1.48
H 0.84 -1.45 1.74
H -1.93 0.03 2.70
H -1.46 1.54 1.92
H -0.57 1.00 3.33

Product (Å), -47.9 kcal/mol from the start
C 1.12 0.06 -2.51
O 0.57 -0.61 -1.40
C 0.20 0.29 -0.37
F -1.86 -1.41 0.53
Si -0.55 -0.66 1.05
C -1.05 0.50 2.40
H 1.34 -0.69 -3.26
H 2.04 0.58 -2.23
H 0.41 0.78 -2.92
H -0.52 1.03 -0.76
H 1.07 0.86 -0.02
H 0.38 -1.69 1.53
H -1.49 -0.04 3.23
H -1.77 1.23 2.05
H -0.18 1.04 2.79

Changing bonds at start, saddle and product (Å; atoms numbered as listed): C3–F4 1.41, 2.20, 2.82; Si5–H11 1.48, 1.55, 2.47; C3–H11 2.74, 2.41, 1.10; F4–Si5 2.70, 1.76, 1.59